Isomers by computed energy, kJ/mol (gas phase, electronic energies; best shapes found; machine-learned potential, ±2 kJ/mol)

S=PC1CCCCO1  0
O=CCCC/C=P\S  24
SP1[C@H]2CCC[C@@H]1O2  27
O=CCCC/C=P/S  28

CNC(=O)CS(=O)[O-]  0
CS(=O)([O-])=CC(N)=O  44
CS(=O)(=O)CC(=N)[O-]  62
C=S(=O)([O-])CC(N)=O  105
C=S(=O)(O)CC(=N)[O-]  261